Calculated reaction path (electronic energies, gas phase; ±0.6 kcal/mol)

CCCOC(C=N)SC → CCCO.CSC=C=N

Reactant (Å):
C 1.29 -2.11 -2.34
C 0.58 -1.79 -1.03
C 0.96 -0.40 -0.54
O 0.44 -0.09 0.75
C -0.93 0.18 0.79
C -1.31 0.15 2.26
N -2.25 0.81 2.82
S -1.42 1.70 -0.06
C -0.37 2.87 0.82
H 1.01 -3.10 -2.70
H 1.03 -1.39 -3.11
H 2.37 -2.09 -2.21
H 0.84 -2.52 -0.26
H -0.50 -1.85 -1.18
H 2.04 -0.34 -0.43
H 0.65 0.36 -1.26
H -1.51 -0.60 0.27
H -0.70 -0.52 2.86
H -2.71 1.40 2.12
H -0.66 2.95 1.86
H 0.67 2.56 0.75
H -0.49 3.83 0.33

Transition state (Å), 85.1 kcal/mol above it:
C 1.30 -2.46 -2.14
C 0.60 -1.92 -0.90
C 1.14 -0.54 -0.58
O 0.51 0.11 0.54
C -1.22 0.52 0.63
C -1.25 0.30 2.08
N -2.19 0.71 2.85
S -1.38 2.03 -0.20
C -0.67 3.17 1.01
H 0.93 -3.45 -2.40
H 1.14 -1.81 -2.99
H 2.37 -2.54 -1.97
H 0.74 -2.59 -0.05
H -0.48 -1.86 -1.09
H 2.21 -0.59 -0.35
H 1.00 0.14 -1.41
H -1.64 -0.29 0.03
H 0.42 -0.34 1.43
H -2.93 1.21 2.33
H -1.21 3.12 1.95
H 0.37 2.93 1.16
H -0.76 4.16 0.58

Product (Å), at 17.9 kcal/mol:
C 0.97 -1.92 -2.22
C 0.86 -1.64 -0.73
C 1.66 -0.42 -0.33
O 1.53 -0.11 1.05
C -1.72 0.56 1.17
C -2.91 0.52 1.72
N -3.98 0.56 2.31
S -1.43 1.64 -0.19
C -0.25 2.78 0.56
H 0.39 -2.80 -2.51
H 0.60 -1.08 -2.80
H 2.01 -2.10 -2.51
H 1.21 -2.51 -0.16
H -0.18 -1.48 -0.46
H 2.71 -0.55 -0.60
H 1.28 0.45 -0.87
H -0.92 -0.08 1.52
H 1.95 -0.81 1.55
H -4.71 -0.05 1.94
H -0.73 3.33 1.37
H 0.61 2.23 0.93
H 0.06 3.47 -0.22

Changing bonds at start, saddle and product (Å; atoms numbered as listed): O4–C5 1.40, 1.78, 3.32; C6–H18 1.09, 1.91, 5.04; O4–H18 2.44, 1.01, 0.96